Computed reactions, easiest found (gas phase, electronic energies; closed-shell steps only; from a machine-learned potential, ±0.6 kcal/mol)

From BC(CC)[SiH2]C(=C)N
* BC(CC)[SiH2]C(C)=N, barrier 66 kcal/mol, energy change -1 kcal/mol  ([1,3] hydrogen shift)